Calculated barriers (electronic energies, gas phase; relative to separate molecules; machine-learned potential)

Reactions of CCOC(F)C(=C=S)CO
→ C=O.CCOC(F)C#CS: barrier 49.6 ± 0.7 kcal/mol
→ CC=O.OC/C(C=S)=C\F: barrier 52.2 ± 0.7 kcal/mol
→ CCOC(F)C1=C(S)OC1: barrier 60.5 ± 0.8 kcal/mol
→ CCOC(F)/C=C(\S)C=O: barrier 67.7 ± 0.7 kcal/mol
→ CCO[C@H](F)[C@H]1COC1=S: barrier 76.8 ± 0.7 kcal/mol
→ CC.O=C(F)C(=C=S)CO: barrier 94.1 ± 0.7 kcal/mol

Reactions of N#CC#CC1=NC1
→ [C-]#[N+]CC#CC#N: barrier 46.9 ± 0.5 kcal/mol
→ N#CC=C=C1C=N1: barrier 91.8 ± 0.5 kcal/mol
→ N#CC#CC1=CN1: barrier 103.5 ± 2.3 kcal/mol

Reactions of N=C1C(O)(O)NOC1(O)Cl
→ Cl.N=C1C(=O)ONC1(O)O: barrier 18.5 ± 0.7 kcal/mol
→ N=C(C(=O)O)C(O)(Cl)ON: barrier 37.8 ± 0.7 kcal/mol
→ N=C1C(=O)NOC1(O)Cl.O: barrier 43.0 ± 0.7 kcal/mol
→ N=C(C(=O)Cl)C(O)(O)NO: barrier 48.9 ± 0.7 kcal/mol
→ N=C1C(O)=NOC1(O)Cl.O: barrier 60.1 ± 0.7 kcal/mol

Reactions of C=NCC(C)C.N=C(O)P
→ CC(C)/C=N/CC(N)(O)P: barrier 38.1 ± 0.7 kcal/mol
→ C=NCC(C)C.N#CO.P: barrier 57.5 ± 0.7 kcal/mol
→ C=NCC(C)CC(=N)P.O: barrier 92.5 ± 0.7 kcal/mol

Reactions of C/C(N)=C1\C(=C/[SiH3])C1C
→ C[C@H]1C(C=[SiH2])=C1[C@@H](C)N: barrier 44.9 ± 0.7 kcal/mol
→ C[C@H]1C2=C1[C@](C)(N)[C@H]2[SiH3]: barrier 74.8 ± 0.7 kcal/mol

Reactions of C[SiH2]C1=C(C)C(O)N1CN
→ C[SiH2]C(=N\CN)/C(C)=C/O: barrier 24.1 ± 0.7 kcal/mol
→ C[SiH2]/C(NCN)=C(\C)C=O: barrier 39.8 ± 0.7 kcal/mol
→ C=N.C[SiH2]C1=N[C@H](O)[C@H]1C: barrier 51.9 ± 0.7 kcal/mol
→ C[SiH2]/C(=N\CN)C(C)C=O: barrier 52.8 ± 0.7 kcal/mol
→ C=N.C[SiH2]C1=N[C@H](O)[C@@H]1C: barrier 53.3 ± 0.7 kcal/mol

Reactions of C/C(Br)=C\O.C=C(N=O)OC
→ COC1=NO[C@H](O)[C@@](C)(Br)C1: barrier 11.6 ± 0.8 kcal/mol
→ CO[C@](C)(N=O)[C@](C)(Br)C=O: barrier 24.1 ± 0.8 kcal/mol

Reactions of C=CC(C)(C)C1CC1=S
→ C[C@H]1[C@@H](C=C=S)C1(C)C: barrier 48.0 ± 0.6 kcal/mol
→ C[C@H]1SC2=C[C@H]2C1(C)C: barrier 48.8 ± 0.6 kcal/mol
→ C=CC(C)(C)C(=C)C=S: barrier 60.1 ± 0.7 kcal/mol
→ C=CC(C)(C)/C=C/C=S: barrier 61.9 ± 0.6 kcal/mol